Calculated reactions, lowest barriers found (electronic energies, gas phase; reactants and products apart; closed-shell steps only; machine-learned potential, ±0.03 eV)

reactant: C1CC[SiH2]C1.C[C@H]1C(=O)[C@@H]1Br
product: C[C@@H]1[C@@H](Br)[C@@H]1O[SiH]1CCCC1
barrier: 0.84 eV
reaction energy: -2.59 eV

reactant: C1CC[SiH2]C1.C[C@H]1C(=O)[C@@H]1Br
product: C[C@@H]1[C@@H](Br)[C@H]1O[SiH]1CCCC1
barrier: 1.03 eV
reaction energy: -2.51 eV

reactant: CSC1(N)CC(C)=C1C
product: C=C(C)/C(C)=C(/N)SC
barrier: 1.41 eV
reaction energy: -0.13 eV

reactant: CSC1(N)CC(C)=C1C
product: C=C(C)/C(C)=C(\N)SC
barrier: 1.70 eV
reaction energy: -0.24 eV

reactant: CSC1(N)CC(C)=C1C
product: CC1=C(C)C(=N)C1.CS
barrier: 1.85 eV
reaction energy: 0.72 eV

reactant: CSC1(N)CC(C)=C1C
product: C=C1CC(N)=C1C.CS
barrier: 2.15 eV
reaction energy: 0.90 eV

reactant: CSC1(N)CC(C)=C1C
product: CS[C@]12C[C@H](C)[C@@]1(C)N2
barrier: 3.62 eV
reaction energy: 0.52 eV

reactant: CSC1(N)CC(C)=C1C
product: CSC(=N)C(C)=C(C)C
barrier: 3.80 eV
reaction energy: -0.54 eV

reactant: CON1CCC1(C)N
product: CONCCC(C)=N
barrier: 2.58 eV
reaction energy: -0.11 eV

reactant: CON1CCC1(C)N
product: C=C.CO/N=C(\C)N
barrier: 3.16 eV
reaction energy: 0.30 eV

reactant: CON1CCC1(C)N
product: CCN(OC)C(C)=N
barrier: 3.86 eV
reaction energy: -0.41 eV